Computed barriers and reaction energies (gas phase, electronic energies; reactants and products apart)

reactant: COP[C:2](C)=[CH2:1].N[CH:4]1NCC1=[NH:3]
product: COP[CH:2](C)[CH2:1][NH:3]C1=[C:4](N)NC1
bonds: broken C4–H5; formed C1–N3, C2–H5
reaction energy: -10.0 ± 0.8 kcal/mol
barrier: 43.9 ± 0.8 kcal/mol

* * *

reactant: CSC(C)(C)C(N=[O:2])=[CH2:1]
product: CSC(C)(C)C1=N[O:2][CH2:1]1
bonds: formed C1–O2
reaction energy: -6.5 ± 0.6 kcal/mol
barrier: 35.7 ± 0.6 kcal/mol

reactant: C[C:2](C)(C(N=O)=[CH2:1])[S:3][CH3:4]
product: C[C:2](C)=C(N=O)[CH3:1].[S:3]=[CH2:4]
bonds: broken C2–S3, C4–H5; formed C1–H5
reaction energy: +18.6 ± 0.7 kcal/mol
barrier: 38.3 ± 2.1 kcal/mol

reactant: C=C(N=[O:1])C(C)(C)S[CH3:2]
product: C=C([N-][OH:1])C(C)(C)[S+]=[CH2:2]
bonds: broken C2–H3; formed O1–H3
reaction energy: +39.1 ± 2.1 kcal/mol
barrier: 48.0 ± 2.1 kcal/mol

reactant: CC(C)(S[CH3:3])[C:2](N=O)=[CH2:1]
product: CC1(C)S[CH2:3][CH2:1][CH:2]1N=O
bonds: broken C3–H4; formed C1–C3, C2–H4
reaction energy: -19.0 ± 0.6 kcal/mol
barrier: 84.0 ± 0.6 kcal/mol

* * *

reactant: C(=[CH2:1])[NH:2][N:3]=[CH2:4]
product: C([CH3:1])=[NH:2].[N:3]#[CH:4]
bonds: broken N2–N3, C4–H5; formed C1–H5
reaction energy: -16.9 ± 0.4 kcal/mol
barrier: 37.9 ± 0.4 kcal/mol

reactant: C=N[NH:2]C=[CH2:1]
product: C=N/[N:2]=C/[CH3:1]
bonds: broken N2–H3; formed C1–H3
reaction energy: -8.1 ± 0.4 kcal/mol
barrier: 60.3 ± 0.4 kcal/mol

reactant: C=C[NH:1]N=[CH2:2]
product: C=C/[N:1]=N/[CH3:2]
bonds: broken N1–H3; formed C2–H3
reaction energy: -0.6 ± 0.3 kcal/mol
barrier: 65.7 ± 0.3 kcal/mol

reactant: C=C[NH:1][N:2]=C
product: C=C[N-:1][NH+:2]=C
bonds: broken N1–H3; formed N2–H3
reaction energy: +17.5 ± 0.3 kcal/mol
barrier: 67.6 ± 0.4 kcal/mol

* * *

reactant: C/C=C(\C)[C:1]1([Br:2])C[NH:3]1
product: C/C=C(\C)[C:1]1=[N:3]C1.[BrH:2]
bonds: broken C1–Br2, N3–H4; formed Br2–H4
reaction energy: +19.6 ± 0.6 kcal/mol
barrier: 29.1 ± 0.6 kcal/mol

reactant: C/C(=[CH:1]\C)[C:2]1(Br)C[NH:3]1
product: CC1=[C:2](Br)C[NH:3][CH:1]1C
bonds: broken C2–N3; formed C1–N3
reaction energy: -23.4 ± 0.6 kcal/mol
barrier: 49.3 ± 2.1 kcal/mol

reactant: C/C=C(\C)[C:1]1([Br:2])[CH2:3][NH:4]1
product: C/C=C(\C)[C:1]([CH2:3][Br:2])=[NH:4]
bonds: broken C1–Br2, C3–N4; formed Br2–C3
reaction energy: -19.1 ± 0.6 kcal/mol
barrier: 51.1 ± 0.6 kcal/mol

reactant: C/C(=[CH:1]\C)[C:2]1(Br)[CH2:3][NH:4]1
product: C/C([CH2:1]C)=[C:2](\Br)[CH:3]=[NH:4]
bonds: broken C2–N4, C3–H5; formed C1–H5
reaction energy: -16.9 ± 0.6 kcal/mol
barrier: 60.7 ± 2.1 kcal/mol

reactant: C/C(=[CH:1]\C)[C:2]1(Br)[CH2:3][NH:4]1
product: C/C([CH2:1]C)=[C:2](\Br)[N:4]=[CH2:3]
bonds: broken C2–C3, N4–H5; formed C1–H5
reaction energy: -12.4 ± 0.6 kcal/mol
barrier: 66.5 ± 0.6 kcal/mol